Partners for [N-]=[N+]=NCC(F)(F)F: lowest calculated barriers found (gas phase, electronic energies; reactants and products apart; machine-learned potential, ±0.8 kcal/mol)

methylenetrimethylphosphorane: CP1(C)(C)CN=NN1CC(F)(F)F, barrier 2.5 kcal/mol, ΔE -27.8 kcal/mol
diazomethane: C=N/N=N/CC(F)(F)F.N#N, barrier 18.9 kcal/mol, ΔE -54.3 kcal/mol
methylborane: BN(C)/N=N/CC(F)(F)F, barrier 16.7 kcal/mol, ΔE -41.2 kcal/mol
methyl vinyl ether: COC1CN(CC(F)(F)F)N=N1, barrier 22.4 kcal/mol, ΔE -26.9 kcal/mol
acetic acid: CC1(O)ON=NN1CC(F)(F)F, barrier 31.3 kcal/mol, ΔE 15.2 kcal/mol
hydrogen chloride: FC(F)(F)CNCl.N#N, barrier 36.5 kcal/mol, ΔE -38.6 kcal/mol